Loss of hydrogen chloride, calculated barrier (electronic energies, gas phase; closed-shell steps only)

barrier in kcal/mol
C=C(Cl)C(O)OC | C#CC(O)OC.Cl | 78 ± 1
C[C@H]1CCC[C@H]1CCCl | C[C@H]1C[C@H]2CC[C@@H]1C2.Cl | 79 ± 1
[SiH3]CSCCCl | C1CSC[SiH2]1.Cl | 77 ± 1
COC(C)C(=O)CN(C)Cl | C=NCC(=O)C(C)OC.Cl | 55 ± 2
C=CC(=O)N(C)C(C)Cl | C=CC(=O)N(C)C=C.Cl | 34 ± 1
ClCOC1CC1 | C1O[C@H]2C[C@@H]12.Cl | 80 ± 1